Computed activation energies (gas phase, electronic energies; relative to separate molecules; from a machine-learned potential, ±0.7 kcal/mol)

reaction, barrier (kcal/mol)
CBCC(N)(O)CNCN>>CBC.NCNCC(N)=O  53.3
CBCC(N)(O)CNCN>>CBCC(=N)O.CNCN  98.5
C=CC(N)CO.S=C1[C@@H]2CC[C@H]12>>C=C[C@H](CO)[NH2+][C@]1([S-])[C@H]2CC[C@H]21  12.7
C=NC(N)(NSC)OC>>C/N=C(\N)NSC.C=O  38.0
C=NC(N)(NSC)OC>>C=NC(=N)NSC.CO  44.7
C=NC(N)(NSC)OC>>C=N/C(N)=N\SC.CO  47.1
C=NC(N)(NSC)OC>>C=NC(=N)OC.CSN  54.5
C=NC(N)(NSC)OC>>C=N.COC(=N)NSC  57.6